Loss of acetaldehyde: 12 computed examples (gas phase, no zero-point energy; products apart; closed-shell steps only; ±0.6 kcal/mol)

(reaction energy; kcal/mol)
C=C/C(N)=C/OC(C)O → C=C/C([NH3+])=C/[O-].CC=O: 29.7
C=COC1(N(C)C)CCS1 → CC=O.CN(C)C1=CCS1: 7.7
C[C@@H](O)[C@H]1CCCC1=O → CC=O.OC1=CCCC1: 29.3
C=C/C(N)=C/OC(C)O → C=CC(N)C=O.CC=O: 14.4
C=C/C(N)=C/OC(C)O → C=C/C(N)=C/O.CC=O: 11.7
CO/C(C#N)=N/C(C)O → CC=O.COC(=N)C#N: 12.1
CCO[C@@H](C)C(=O)[C@H](C)CC → C/C=C(\O)C(C)CC.CC=O: 14.8
CC/N=C/C(S)C(C)=O → CC/N=C/C=S.CC=O: 26.0
CCO[SiH2]NC(=O)N=C=O → CC=O.O=C=NC(=O)N[SiH3]: 44.7
CC(O)C=C=C=C(Cl)CN → C=C=C=C(Cl)CN.CC=O: 15.2
C[C@@H](O)[C@H]1CCCC1=O → CC=O.O=C1CCCC1: 17.8
CC[SiH](CC)C(C)OC=O → CC=O.CC[SiH](C=O)CC: 31.1